Calculated relative energies of isomers, kcal/mol (electronic energies, gas phase; best shapes found)

isomer,energy
CC(F)(F)C(Cl)Cl,0.0
C[C@@](F)(Cl)[C@H](F)Cl,3.5 ± 0.5
CC(F)C(F)(Cl)Cl,6.9 ± 0.5

isomer,energy
CC(=O)[C@@H]1CC[C@@H](C(C)C)C1=O,0.0
CC(C)[C@@H]1CC[C@@H]([C@H]2CO2)C1=O,29.4 ± 0.5
CC(C)C1=C(O)[C@H]([C@H]2CO2)CC1,38.1 ± 0.5
CC(C)[C@@H]1C[C@H]2[C@@H]([C@H]3CO3)[C@@]12O,75.2 ± 0.5

isomer,energy
O=NOC=S,0.0
O=[N+]([O-])C=S,11.6 ± 0.4
[O-][N+]1=CSO1,35.0 ± 0.4
[CH]SON=O,46.4 ± 0.4

isomer,energy
C/C(=N/CCON=O)[SiH](C)C,0.0
C=C=NCCONO[SiH](C)C,5.2 ± 0.8
C=C(N1CCONO1)[SiH](C)C,42.7 ± 0.8
C=CONO/N=C(\C)[SiH](C)C,43.3 ± 0.8

isomer,energy
C1=CN=NC1,0.0
C=C=NN=C,27.8 ± 2.0
C1[C@@H]2N=N[C@H]12,46.0 ± 2.0
[C]1CCN=N1,73.4 ± 2.0

isomer,energy
CC(C)[C@@H]1C[C@@H](F)CC1=O,0.0
CC(C)[C@@H]1CC[C@@H](F)C1=O,5.6 ± 0.7
C=C(C(=O)C(C)F)C(C)C,19.0 ± 0.7
C=CC(C(=O)CF)C(C)C,24.7 ± 0.7
C=CC(F)/C(O)=C/C(C)C,32.6 ± 0.7

isomer,energy
CC(=O)O[C@@H]1CC[C@H](O)C1=O,0.0
C[C@]1(O)OC2=C(O1)[C@@H](O)CC2,23.7 ± 0.4
C=CC(OC(C)=O)/C(O)=C/O,24.2 ± 0.4

isomer,energy
C=C/C(N)=C(\N)CCC,0.0
C=CC(=N)C(N)CCC,0.8 ± 0.6
C=C=C(N)C(N)CCC,18.3 ± 0.6

isomer,energy
C=C1NC/C1=C/C,0.0
C=CC1=C(C)NC1,0.8 ± 0.5
C#C/C(=C\C)CN,4.5 ± 0.5
C=C[C@@]12CN[C@@H]1C2,15.2 ± 0.5
C/C=C1/CN2CC12,15.8 ± 0.5
C=C1N2CC12CC,24.8 ± 0.5
CC1CC2=C1CN2,46.7 ± 0.5

isomer,energy
C=C(CC)[C@H]1CC[C@H](CCl)C1=O,0.0
O=C1[C@@H](CCl)CC[C@@H]1C1CCC1,4.0 ± 0.8
O=C=C(CCl)CCCC1CCC1,29.0 ± 0.8